Substituent effects on [R]C(CO)OP(=O)(O)O, computed (electronic energies, gas phase; closed-shell steps only; lowest routes found; ±0.7 kcal/mol)

R = methyl: CC(CO)OP(=O)(O)O → CC1OP(O)(O)(O)C1O

barrier, kcal/mol
COC(CO)OP(=O)(O)O → COC1OP(O)(O)(O)C1O: 58.4
C[Si](C)(C)C(CO)OP(=O)(O)O → C[Si](C)(C)C1OP(O)(O)(O)C1O: 62.0
O=P(O)(O)OC(F)CO → OC1C(F)OP1(O)(O)O: 69.7
CC(CO)OP(=O)(O)O → CC1OP(O)(O)(O)C1O: 71.1
CC(C)(C)C(CO)OP(=O)(O)O → CC(C)(C)C1OP(O)(O)(O)C1O: 73.2